Computed reactant, transition state and product (gas phase, no zero-point energy; machine-learned potential, ±3 kJ/mol)

CC(C)(C=N)C1=CCC1 → C=CC(=C)C(C)(C)C=N (ring opening)

Reactant (Å):
C -0.504 -1.067 1.562
C 0.246 -0.718 0.268
C 1.740 -0.580 0.551
C -0.030 -1.804 -0.737
N 0.892 -2.506 -1.259
C -0.293 0.571 -0.276
C -0.800 0.971 -1.454
C -1.011 2.401 -1.008
C -0.421 1.942 0.364
H -0.376 -0.273 2.296
H -1.571 -1.190 1.377
H -0.114 -1.993 1.985
H 1.906 0.227 1.266
H 2.288 -0.363 -0.362
H 2.133 -1.505 0.968
H -1.090 -1.945 -0.976
H 0.496 -3.187 -1.903
H -0.984 0.465 -2.391
H -0.414 3.149 -1.530
H -2.046 2.737 -0.965
H -1.115 2.010 1.202
H 0.519 2.420 0.639

Transition state (Å), 155 kJ/mol above it:
C -0.367 -1.217 1.596
C 0.254 -0.679 0.299
C 1.742 -0.409 0.507
C 0.031 -1.712 -0.774
N 0.989 -2.293 -1.375
C -0.446 0.597 -0.112
C -1.098 0.924 -1.279
C -1.016 2.342 -1.366
C -0.462 1.810 0.646
H -0.282 -0.470 2.386
H -1.427 -1.442 1.460
H 0.144 -2.125 1.916
H 1.880 0.322 1.302
H 2.200 -0.034 -0.406
H 2.254 -1.328 0.786
H -1.019 -1.939 -0.982
H 0.628 -2.964 -2.049
H -1.639 0.283 -1.963
H -0.039 2.797 -1.397
H -1.818 2.954 -1.775
H -1.418 2.239 0.903
H 0.361 2.107 1.295

Product (Å), at -27 kJ/mol:
C 0.229 -1.035 1.805
C 0.247 -0.608 0.338
C 1.690 -0.453 -0.134
C -0.471 -1.686 -0.444
N 0.062 -2.298 -1.421
C -0.526 0.685 0.098
C -0.487 1.204 -1.281
C -0.450 2.501 -1.600
C -1.234 1.311 1.048
H 0.690 -0.271 2.431
H -0.785 -1.208 2.166
H 0.793 -1.959 1.922
H 2.180 0.329 0.443
H 1.739 -0.192 -1.189
H 2.230 -1.389 -0.001
H -1.489 -1.894 -0.094
H -0.583 -2.987 -1.802
H -0.460 0.465 -2.076
H -0.415 3.266 -0.837
H -0.444 2.822 -2.631
H -1.808 2.194 0.805
H -1.263 0.966 2.069

Bond lengths, start to saddle to product (Å; atoms in order): C8–C9 1.56, 2.15, 3.01